Reactions found by calculation (gas phase, no zero-point energy; products apart; from a machine-learned potential, ±0.3 kcal/mol)

O=C=C[CH:1]1[O:2][C:3](=O)[O:4]1 → O=C=C[CH:1]=[O:4].O=[C:3]=[O:2] (retro-[2+2] cycloaddition): broken C1-O2, C3-O4; barrier 21.6 kcal/mol, ΔE -20.2 kcal/mol